Calculated reactions, lowest barriers found (gas phase, no zero-point energy; closed-shell steps only)

reaction, barrier, reaction energy (kcal/mol)
N#CC[C@H]1O[C@H]1CC#N -> N#C/C=C\C(O)CC#N | 59.7 ± 0.6 | -13.0 ± 0.6
N#CC[C@H]1O[C@H]1CC#N -> N#CCCC(=O)CC#N | 65.3 ± 2.2 | -26.3 ± 0.6